[R]CN=C=O with hydrogen fluoride (addition): calculated barriers against R (gas phase, no zero-point energy; relative to separate molecules; lowest routes found; ±2 kJ/mol)

R = 4-chlorophenyl: F.O=C=NCc1ccc(Cl)cc1 → O=C(F)NCc1ccc(Cl)cc1

| R | barrier relative to R = H (kJ/mol) | reaction energy (kJ/mol) |
|---|---|---|
| isopropyl | -2 | -73 |
| 4-methoxyphenyl | -2 | -75 |
| cyclopropyl | -1 | -72 |
| H | 0 | -73 |
| silyl | +1 | -71 |
| methoxy | +1 | -78 |
| acetoxy | +2 | -83 |
| 4-chlorophenyl | +2 | -76 |
| vinyl | +3 | -73 |
| hydroxy | +3 | -82 |
| allyl | +4 | -71 |
| fluoro | +5 | -80 |
| carbamoyl | +5 | -77 |
| chloro | +6 | -79 |
| methylsulfonyl | +9 | -79 |
| methylsulfinyl | +9 | -75 |
| chloromethyl | +10 | -76 |
| methoxycarbonyl | +12 | -76 |
| methylthio | +13 | -77 |
| carboxy | +18 | -72 |
(R = H: 123 kJ/mol)